Computed activation energies (gas phase, no zero-point energy; relative to separate molecules; closed-shell steps only; from a machine-learned potential)

**C/C(N)=C(\N)O.C=CN1CO1**

| product | barrier (kcal/mol) | kind |
|---|---|---|
| C[C@H](N1CO1)[C@](C)(N)C(N)=O | 18.9 ± 0.8 | addition |
| CC(N)(C/C=N\CO)C(N)=O | 22.2 ± 2.1 |  |

**C=C=C(C)C1(C)OC=C1N**

| product | barrier (kcal/mol) | kind |
|---|---|---|
| C=C=C(C)/C(C)=C(/N)C=O | 25.5 ± 0.7 | ring opening |
| C=C=C(C)/C(C)=C(\N)C=O | 32.1 ± 0.7 | ring opening |
| C=C1C(C)=C(C)C1(N)C=O | 37.0 ± 0.9 | [2,6] sigmatropic shift |
| C#C[C@]1(C)[C@]2(N)CO[C@]12C | 55.3 ± 0.7 |  |
| C=C=C(C)C(C)OC=C=N | 94.4 ± 0.7 |  |

**CN(S)C1=NO/C1=C\O**

| product | barrier (kcal/mol) | kind |
|---|---|---|
| CN(S)C(=C=CO)N=O | 48.9 ± 0.6 | ring opening |
| CN1[SH+]C(=C/[O-])/C1=N\O | 59.4 ± 0.6 |  |

**C=C(C=N)/C(OC)=C(/C)O**

| product | barrier (kcal/mol) | kind |
|---|---|---|
| CO/C(C(C)=O)=C(/C)C=N | 29.6 ± 0.7 | [1,5] hydrogen shift |
| CO/C(C(C)=O)=C(\C)C=N | 63.2 ± 0.8 | [1,5] hydrogen shift |
| C=C(O)[C@]1(OC)C(=C)[C@H]1N | 73.7 ± 0.7 |  |
| C=C1C=N[C@](C)(O)[C@@H]1OC | 94.4 ± 0.8 |  |